Calculated relative energies of isomers, eV (electronic energies, gas phase; best shapes found; ±0.03 eV)

| isomer | energy |
|---|---|
| C[C@H]1C(=N)C=C[C@H]1O | 0.00 |
| CC1C(N)=CC=C1O | 0.06 |
| CC1=C(N)C=CC1O | 0.16 |
| C/C=C(N)/C=C\C=O | 0.37 |
| C=CC(=N)C(C)C=O | 0.43 |

| isomer | energy |
|---|---|
| C=C1/C(=C(/N)F)C[C@H](C)[C@@H]1N | 0.00 |
| C=C(C)C(N)/C(C)=C/C(=N)F | 0.33 |
| C=C(C)C(N)C(C)=C=C(N)F | 1.52 |

| isomer | energy |
|---|---|
| CC1=C2CON=CC12 | 0.00 |
| CC12C=NOCC1=C2 | 0.17 |
| C=C1[C@H]2[C@H](N=O)[C@]12C | 0.51 |

| isomer | energy |
|---|---|
| N=CC(=O)C(=O)CC(=O)F | 0.00 |
| O=C(F)Cc1oncc1O | 0.46 |
| O=C(F)CC1ON=CC1=O | 0.78 |
| OC1(F)Cc2oncc2O1 | 1.21 |
| O=C(F)/C=C/C(=O)/C=N\O | 1.43 |
| O=C1C=NOC1/C=C(/O)F | 1.81 |
| O=N/C=C1/OC1CC(=O)F | 3.11 |

| isomer | energy |
|---|---|
| C=C=C1CCSC1=O | 0.00 |
| C#CC1=C(O)SCC1 | 0.65 |
| C#C/C(=C/C)C(O)=S | 1.02 |
| C#CC1(C(O)=S)CC1 | 1.25 |
| C#CC(C=C)C(O)=S | 1.27 |
| C#CC(=C=O)CCS | 1.38 |

| isomer | energy |
|---|---|
| CCC(C)(F)SC(=O)Cl | 0.00 |
| CC(F)(CCCl)SC=O | 0.35 |
| C[C@]1(F)CCO[C@@H](Cl)S1 | 0.46 |
| C/C(F)=C\COC(S)Cl | 1.43 |
| C=C(F)CCOC(S)Cl | 1.44 |